Loss of formaldehyde, calculated (gas phase, electronic energies; products apart, ions in contact; closed-shell steps only; machine-learned potential)

barrier, reaction energy in kcal/mol
COc1cncc(N)c1N | C=O.Nc1ccncc1N | 110.5 ± 0.7 | 12.8 ± 0.7
CCC(OC)/C(C)=C(/C)OC | C=O.CC/C=C(/C)C(C)OC | 50.3 ± 0.5 | 9.1 ± 0.5
COC(CN)C(C)(C)C | C=O.CC(C)(C)CCN | 88.7 ± 2.1 | 11.2 ± 0.6
COC(C)(CP)C(C)=S | C/C(S)=C(/C)CP.C=O | 42.2 ± 0.6 | 11.9 ± 0.7
C=C(N)N(CCCC)OC | C=O.CCCC/N=C(/C)N | 33.6 ± 0.8 | -31.6 ± 0.7
CONC#C[C@@H]1[C@H](N)SN1C | C=O.CN1S[C@@H](N)[C@H]1C=C=N | 24.8 ± 0.8 | -40.4 ± 0.8
CO[C@@]1(N=C=O)O[C@H](C)SS1 | C=O.CC1O/C(=N/C=O)SS1 | 54.5 ± 0.8 | 18.5 ± 0.8
CN/C(C)=N\COC | C=NC(C)NC.C=O | 61.0 ± 0.6 | 27.5 ± 0.6
C=C1SCON=C(C)S1 | C=C1SN=C(C)S1.C=O | 49.3 ± 2.1 | -21.6 ± 0.6
COC(C)(C=S)CO | C=O.CO/C(C)=C\S | 35.7 ± 0.6 | 17.6 ± 0.6
C[O+]=C1C=CC(=CCO)C=C1 | C=C1C=CC(=[O+]C)C=C1.C=O | 91.8 ± 0.5 | 15.4 ± 0.5
CCC(Cl)(COC)OC | C=O.CCC(C)(Cl)OC | 90.7 ± 2.1 | 7.5 ± 0.6
COC/C=C(/C)C=O | C=CC(C)C=O.C=O | 52.1 ± 0.3 | 12.1 ± 0.3
C=C(NCO)SC | C=O.CSC(C)=N | 39.1 ± 0.5 | 8.8 ± 0.5
CCC(CO)C(=O)CO | C=O.CCC(C=O)CO | 101.9 ± 2.1 | 27.1 ± 0.4